Retro-[4+2] cycloaddition, calculated (electronic energies, gas phase; products apart; closed-shell steps only; ±0.7 kcal/mol)

reaction energy in kcal/mol
CC1=CCNC(C)O1 | C=CC(C)=O.CC=N | 22
CC1NN=CSN1 | CC=N.N=NC=S | 36
CC1=C(F)CNCN1 | C=C(F)C(C)=N.C=N | 26
C[C@H]1N(N)CC=C(N)[C@@]1(C)N | C/C=N/N.C=C/C(N)=C(/C)N | 28
C=CC1=C=C(CCC)NCC1 | C=CC(=C)C#CCCC.C=N | 17
COC[C@H]1C=NCC[C@@H]1O | C=CO.C=N/C=C/COC | 47
CC1=C(N)C(O)CCO1 | C=C.CC(=O)/C(N)=C/O | 19
CC1=C(C=O)C(=S)C(S)OC1 | C=C(C)C(=C=S)C=O.O=CS | 23
CC(S)C1=C(OO)OC=NN1 | C#N.CC(S)C(=N)C(=O)OO | -24
C1=C2CCSC=1OCO2 | C=O.O=C1C#CSCC1 | -31
O=C1CCOC=C1CF | C=C.O=C=C(C=O)CF | 36
CC1=C[C@](O)(CO)[C@H](C)CO1 | C=CC.CC(=O)/C=C(/O)CO | 20